Calculated barriers (electronic energies, gas phase; relative to separate molecules)

COCN=C=N.N=C(S)/C=C/N
→ COCNC(=N)NC(S)=C=CN: activation energy 168 ± 4 kJ/mol  (addition)
→ COC/N=C(/N)N/C=C/C(=N)S: activation energy 229 ± 4 kJ/mol  (addition)

---

C=C=C=C(O)C(O)OCC
→ C=C=C=C(O)C=O.CCO: activation energy 164 ± 2 kJ/mol  (loss of ethanol)
→ C=CC#CO.CCOC=O: activation energy 206 ± 2 kJ/mol
→ CC#C[C@@]1(O)O[C@@H]1OCC: activation energy 233 ± 2 kJ/mol
→ C=C1C=C(O)C(OCC)O1: activation energy 322 ± 2 kJ/mol

---

C/C=C/C1(C)C(C)=C1SC
→ C=C=C(SC)/C(C)=C\CC: activation energy 157 ± 3 kJ/mol
→ C=C=C(SC)/C(C)=C/CC: activation energy 199 ± 3 kJ/mol
→ C=C=C(SC)C(C)/C=C/C: activation energy 268 ± 9 kJ/mol